Calculated start, saddle point and product (gas phase, no zero-point energy; ±2 kJ/mol)

NC1(O)C=NCC1 → N.O=C1C=NCC1 (loss of ammonia)

Reactant (Å):
N -0.8 1.5 -0.6
C 0.3 0.6 -0.1
O 1.5 1.4 -0.4
C 0.3 0.3 1.3
N -0.0 -0.9 1.7
C -0.3 -1.6 0.4
C 0.2 -0.8 -0.7
H -1.7 0.9 -0.5
H -0.9 2.3 0.1
H 1.3 1.8 -1.3
H 0.5 1.1 2.1
H 0.3 -2.6 0.5
H -1.3 -1.9 0.3
H -0.4 -0.8 -1.6
H 1.2 -1.0 -1.0

Transition state (Å), 173 kJ/mol above it:
N -0.7 1.5 -0.6
C 0.5 0.6 -0.2
O 1.5 1.3 -0.7
C 0.4 0.3 1.3
N 0.0 -0.8 1.7
C -0.3 -1.6 0.5
C 0.3 -0.9 -0.7
H -1.4 1.1 -1.2
H -1.1 2.0 0.2
H 0.3 2.0 -1.0
H 0.7 1.1 2.1
H 0.0 -2.6 0.6
H -1.4 -1.6 0.5
H -0.3 -0.9 -1.6
H 1.3 -1.2 -0.9

Product (Å), at 7 kJ/mol:
N -1.5 1.5 -0.7
C 1.2 0.3 -0.0
O 1.8 1.2 -0.6
C 0.8 0.3 1.4
N 0.1 -0.7 1.7
C -0.2 -1.5 0.5
C 0.7 -1.0 -0.6
H -2.2 1.6 -1.4
H -1.8 2.0 0.1
H -0.7 2.1 -1.1
H 1.1 1.0 2.1
H 0.1 -2.6 0.8
H -1.2 -1.5 0.3
H 0.1 -0.8 -1.5
H 1.5 -1.6 -0.9

Bond lengths, start to saddle to product (Å; atoms in order): N1–C2 1.45, 1.58, 3.04; O3–H10 0.96, 1.40, 2.69; N1–H10 2.30, 1.18, 1.01